Easiest reactions found, calculated (gas phase, electronic energies; products apart; closed-shell steps only; from a machine-learned potential)

C=CPC
→ CP1CC1: ΔE = -20 ± 1 kJ/mol, barrier 221 ± 8 kJ/mol
→ C/C=P/C: ΔE = -12 ± 1 kJ/mol, barrier 245 ± 1 kJ/mol  ([1,3] hydrogen shift)
→ C/C=P\C: ΔE = -9 ± 1 kJ/mol, barrier 304 ± 1 kJ/mol  ([1,3] hydrogen shift)
→ C[PH2]1C=C1: ΔE = +270 ± 1 kJ/mol, barrier 318 ± 1 kJ/mol
→ C=[PH]=CC: ΔE = +155 ± 1 kJ/mol, barrier 319 ± 1 kJ/mol  ([1,4] hydrogen shift)

FCP
→ C=P.F: ΔE = +41 ± 1 kJ/mol, barrier 231 ± 1 kJ/mol  (loss of hydrogen fluoride)
→ C=[PH2]F: ΔE = -10 ± 1 kJ/mol, barrier 252 ± 1 kJ/mol  ([1,2] shift of a group)
→ FC=P.[H][H]: ΔE = +147 ± 1 kJ/mol, barrier 386 ± 1 kJ/mol  (loss of hydrogen)

CC#CPCc1ccc(N)cc1
→ CC1=P(Cc2ccc(N)cc2)=C1: ΔE = +8 ± 4 kJ/mol, barrier 234 ± 9 kJ/mol